Calculated reactions (gas phase, electronic energies; reactants and products apart; closed-shell steps only)

reactant: CC/[CH:1]=C(\F)[O:2][C:3](C)(C)[NH2:4]
product: CC[CH2:1]C(F)=[O:2].C[C:3](C)=[NH:4]
bonds: broken O2–C3, N4–H5; formed C1–H5
barrier: 0.85 ± 0.03 eV
reaction energy: -0.42 ± 0.03 eV

reactant: CC/[CH:1]=C(\F)[O:2][C:3](C)(N)[CH3:4]
product: CC[CH2:1]C(F)=[O:2].C[C:3](N)=[CH2:4]
bonds: broken O2–C3, C4–H5; formed C1–H5
barrier: 1.18 ± 0.03 eV
reaction energy: -0.25 ± 0.03 eV

reactant: CC/C=C(\F)[O:1][C:2](C)(C)[NH2:3]
product: CC/C=C(\F)[OH:1].C[C:2](C)=[NH:3]
bonds: broken O1–C2, N3–H4; formed O1–H4
barrier: 1.36 ± 0.03 eV
reaction energy: +0.66 ± 0.03 eV

reactant: CC/[CH:1]=[C:2](\F)OC(C)(C)[NH2:3]
product: CC[C-:1]1[CH:2](F)OC(C)(C)[NH2+:3]1
bonds: broken C1–H4; formed C1–N3, C2–H4
barrier: 3.41 ± 0.03 eV
reaction energy: +1.77 ± 0.03 eV

---

reactant: C/C(=C/[N:2]1C(C)(N=O)[NH:3]1)[NH2:1]
product: CC(/C=[N:2]/C(C)(N=O)[NH2:3])=[NH:1]
bonds: broken N1–H4, N2–N3; formed N3–H4
barrier: 1.11 ± 0.03 eV
reaction energy: -1.57 ± 0.03 eV

reactant: C/C(N)=C/[N:1]1N[C:2]1(C)N=O
product: C/C(N)=C/[N:1]=[NH+]/[C:2](C)=N/[O-]
bonds: broken N1–C2
barrier: 1.38 ± 0.09 eV
reaction energy: -0.49 ± 0.03 eV

reactant: C/C(=C/[N:2]1N[C:3]1(C)N=O)[NH2:1]
product: CC(/C=[N:2]/N[CH:3](C)N=O)=[NH:1]
bonds: broken N1–H4, N2–C3; formed C3–H4
barrier: 2.86 ± 0.03 eV
reaction energy: -0.68 ± 0.03 eV

---

reactant: N/C([OH:1])=[C:2](\N)[SH:3].NSC1[CH:4]=[N:5]1
product: NS[C@@H]1[C@@H:4]([C@@:2](N)(C(N)=[O:1])[SH:3])[NH:5]1
bonds: broken O1–H6, S3–H7; formed C2–C4, S3–H6, H7–N5
barrier: 0.20 ± 0.04 eV
reaction energy: -2.21 ± 0.03 eV

reactant: N/C(O)=C(\N)[SH:1].NS[CH:2]1C=[N:3]1
product: NS/[CH:2]=C/[NH:3][S:1]/C(N)=C(/N)O
bonds: broken S1–H4, C2–N3; formed S1–N3, H4–N3
barrier: 1.07 ± 0.05 eV
reaction energy: -1.67 ± 0.03 eV

---

reactant: CCCN1C(C#CF)=C2[N:1]1[O:2]2
product: CCC[N+]1=[N:1]C([O-:2])=C1C#CF
bonds: broken N1–O2
barrier: 0.08 ± 0.04 eV
reaction energy: -3.70 ± 0.03 eV

---

reactant: CN[C:3](C)(N=[O:4])[CH2:2]/C=[CH:1]/C
product: CN/[C:3](C)=N\[O:4][CH:1](C)C=[CH2:2]
bonds: broken C2–C3; formed C1–O4
barrier: 1.04 ± 0.03 eV
reaction energy: -0.67 ± 0.03 eV

reactant: C/C=[CH:1]/[CH2:2][C:3](C)(N=[O:4])NC
product: CC=[C:1]=[CH2:2].CN/[C:3](C)=N\[OH:4]
bonds: broken C1–H5, C2–C3; formed O4–H5
barrier: 2.12 ± 0.03 eV
reaction energy: +0.75 ± 0.03 eV

reactant: C/C=C/CC(NC)([CH3:1])[N:2]=[O:3]
product: C/C=C/CC1(NC)[CH2:1][N:2]1[OH:3]
bonds: broken C1–H4; formed C1–N2, O3–H4
barrier: 2.94 ± 0.03 eV
reaction energy: +0.39 ± 0.03 eV

---

reactant: CC1=[CH:1]NCC[C:2]1(F)[N:3]=[NH:4]
product: CC1=[C:2](F)CCN[CH2:1]1.[N:3]#[N:4]
bonds: broken C2–N3, N4–H5; formed C1–H5
barrier: 0.82 ± 0.03 eV
reaction energy: -1.98 ± 0.03 eV

reactant: C[C:1]1=C[NH:2]CCC1(F)[N:3]=[NH:4]
product: C[C@:1]12C=[N:2]CC[C@@]1(F)[N:3]2[NH2:4]
bonds: broken N2–H5; formed C1–N3, N4–H5
barrier: 2.11 ± 0.03 eV
reaction energy: +0.71 ± 0.03 eV

reactant: FC1([N:2]=[NH:3])CCNC=C1[CH3:1]
product: FC12CCNC=C1[CH2:1][NH:3][NH:2]2
bonds: broken C1–H4; formed C1–N3, N2–H4
barrier: 2.81 ± 0.09 eV
reaction energy: -0.33 ± 0.03 eV

---

reactant: CCC#C[CH2:1][CH:2](CO)[NH2:3]
product: CCC#C/[CH:1]=[CH:2]/CO.[NH3:3]
bonds: broken C1–H4, C2–N3; formed N3–H4
barrier: 3.11 ± 0.03 eV
reaction energy: +0.70 ± 0.03 eV

reactant: CCC#CCC([NH2:1])[CH2:2]O
product: CCC#CCC([NH3+:1])[CH-:2]O
bonds: broken C2–H3; formed N1–H3
barrier: 3.29 ± 0.03 eV
reaction energy: +2.98 ± 0.03 eV

reactant: CC[C:1]#[C:2]CC(N)C[OH:3]
product: CC/[CH:1]=[C:2]1/CC(N)C[O:3]1
bonds: broken O3–H4; formed C1–H4, C2–O3
barrier: 3.44 ± 0.03 eV
reaction energy: -0.96 ± 0.03 eV

reactant: NC(CO)C[C:3]#C[CH2:2][CH3:1]
product: NC(CO)C[C:3](=C=[CH2:2])[CH3:1]
bonds: broken C1–C2; formed C1–C3
barrier: 3.95 ± 0.09 eV
reaction energy: +0.09 ± 0.03 eV

reactant: NC(CO)C[C:3]#[C:2]C[CH3:1]
product: NC(CO)C[CH:3]=[C:2]1C[CH2:1]1
bonds: broken C1–H4; formed C1–C2, C3–H4
barrier: 4.00 ± 0.09 eV
reaction energy: +0.38 ± 0.03 eV

reactant: CCC#CC[CH:1](N)[CH2:2][OH:3]
product: CCC#CC[CH2:1]N.[CH2:2]=[O:3]
bonds: broken C1–C2, O3–H4; formed C1–H4
barrier: 4.41 ± 0.03 eV
reaction energy: +0.98 ± 0.03 eV

---

reactant: C=C1C(=O)O[N:1]=C([CH3:2])C1F
product: C=C1C(=O)O[NH:1]C(=[CH2:2])C1F
bonds: broken C2–H3; formed N1–H3
barrier: 2.98 ± 0.03 eV
reaction energy: +0.56 ± 0.03 eV

reactant: C[C:4]1=N[O:3][C:2](=O)C(=[CH2:1])C1F
product: C[C@:4]1(N=[O:3])[C@H](F)C(=[C:2]=O)[CH2:1]1
bonds: broken C2–O3; formed C1–C4
barrier: 3.30 ± 0.03 eV
reaction energy: +1.91 ± 0.03 eV

reactant: C=C1[C:1](=O)[O:2]N=C(C)[CH:3]1F
product: C=C([CH:1]=O)/[C:3](F)=C(/C)N=[O:2]
bonds: broken C1–O2, C3–H4; formed C1–H4
barrier: 3.52 ± 0.04 eV
reaction energy: +1.47 ± 0.03 eV

reactant: C=C1C(F)C([CH3:3])=N[O:2][C:1]1=O
product: C=C(C(F)C(N=[O:2])=[CH2:3])[CH:1]=O
bonds: broken C1–O2, C3–H4; formed C1–H4
barrier: 4.39 ± 0.03 eV
reaction energy: +1.81 ± 0.03 eV

---

reactant: O[CH:3](C1=[CH:4]C1)[N:2]=[CH2:1]
product: O[CH:3]=C1C[CH2:4]1.[CH:1]#[N:2]
bonds: broken C1–H5, N2–C3; formed C4–H5
barrier: 1.62 ± 0.02 eV
reaction energy: -0.58 ± 0.02 eV

reactant: OC(C1=[CH:3][CH2:4]1)[N:2]=[CH2:1]
product: O[C@H]1C(=[CH2:4])[C@@H:3]2[CH2:1][N:2]12
bonds: broken C3–C4; formed C1–C3, N2–C3
barrier: 1.81 ± 0.09 eV
reaction energy: -0.71 ± 0.02 eV

reactant: OC([N:2]=[CH2:1])[C:3]1=C[CH2:4]1
product: OC1[N:2]([CH3:1])[C:3]12C=[CH:4]2
bonds: broken C4–H5; formed C1–H5, N2–C3
barrier: 2.07 ± 0.02 eV
reaction energy: +0.85 ± 0.02 eV

reactant: O[CH:2](N=[CH2:1])[C:3]1=[CH:4]C1
product: O[C:2]1=N[CH2:1][C@@H:4]2C[C@H:3]12
bonds: broken C2–H5; formed C1–C4, C3–H5
barrier: 2.55 ± 0.02 eV
reaction energy: -2.60 ± 0.02 eV

reactant: C1[C:4]([CH:2](N=[CH2:1])[OH:3])=[CH:5]1
product: C1[C@@:4]2([OH:3])[CH:2]=N[CH2:1][C@@H:5]12
bonds: broken C2–O3; formed C1–C5, O3–C4
barrier: 3.07 ± 0.03 eV
reaction energy: -1.95 ± 0.02 eV

---

reactant: CC/[N:1]=C(\C)[CH:2](C)[CH:3](C)[CH3:4]
product: CC[NH:1]/C(C)=[CH:2]/C.C[CH:3]=[CH2:4]
bonds: broken C2–C3, C4–H5; formed N1–H5
barrier: 2.48 ± 0.03 eV
reaction energy: +1.21 ± 0.03 eV

reactant: CC(C)C(C)/C(=N/[CH2:2][CH3:1])[CH3:3]
product: CC(C)C(C)C(N=[CH2:2])=[CH2:3].[CH4:1]
bonds: broken C1–C2, C3–H4; formed C1–H4
barrier: 3.46 ± 0.03 eV
reaction energy: +0.98 ± 0.03 eV

reactant: CC/N=C(\C)[CH:1](C)[CH:2](C)[CH3:3]
product: CC/N=C(\C)[CH2:1]C.C[CH:2]=[CH2:3]
bonds: broken C1–C2, C3–H4; formed C1–H4
barrier: 4.56 ± 0.03 eV
reaction energy: +1.05 ± 0.03 eV

---

reactant: CC[CH2:4][CH2:3][CH2:2]C(Br)=[CH2:1]
product: BrC([CH3:1])=[CH2:2].CC[CH:4]=[CH2:3]
bonds: broken C2–C3, C4–H5; formed C1–H5
barrier: 2.49 ± 0.02 eV
reaction energy: +1.03 ± 0.02 eV

reactant: C=[C:1]([Br:2])[CH2:3]CCCC
product: C=[C:1]=[CH:3]CCCC.[BrH:2]
bonds: broken C1–Br2, C3–H4; formed Br2–H4
barrier: 2.88 ± 0.02 eV
reaction energy: +1.40 ± 0.03 eV

reactant: CCCCC[C:2](=[CH2:1])[Br:3]
product: CCCCC[C:2]#[CH:1].[BrH:3]
bonds: broken C1–H4, C2–Br3; formed Br3–H4
barrier: 2.91 ± 0.02 eV
reaction energy: +1.42 ± 0.03 eV

reactant: C[CH2:3]CCC[C:2](Br)=[CH2:1]
product: C[C@@H:3]1CCC[C@@H:2](Br)[CH2:1]1
bonds: broken C3–H4; formed C1–C3, C2–H4
barrier: 3.03 ± 0.09 eV
reaction energy: -1.02 ± 0.02 eV

reactant: CC[CH2:3]CC[C:2](Br)=[CH2:1]
product: CC[C@@H:3]1CC[C@:2]1(Br)[CH3:1]
bonds: broken C3–H4; formed C1–H4, C2–C3
barrier: 4.33 ± 0.02 eV
reaction energy: -0.06 ± 0.02 eV

reactant: Br[C:2](CCCC[CH3:3])=[CH2:1]
product: Br[CH:2]1CCCC[CH2:3][CH2:1]1
bonds: broken C3–H4; formed C1–C3, C2–H4
barrier: 4.58 ± 0.02 eV
reaction energy: -0.69 ± 0.02 eV

---

reactant: O=NC1(S)[CH:3]=[N:4]1.O=[C:1]=N[CH2:2]BO
product: O=N[C@]1(S)[C@@H:3]([C:1](=O)/N=[CH:2]/BO)[NH:4]1
bonds: broken C2–H5; formed C1–C3, H5–N4
barrier: 1.43 ± 0.04 eV
reaction energy: -0.72 ± 0.04 eV